Calculated reaction energies (electronic energies, gas phase; reactants and products apart; ±0.7 kcal/mol)

C#CCOC(Cl)(CO)CF
1. C=C=CCl.O=C(CO)CF; ΔE 4 kcal/mol
2. C#CCO/C(=C/F)CO.Cl; ΔE 23 kcal/mol  (loss of hydrogen chloride)
3. C#CCO.OC/C(Cl)=C\F; ΔE 22 kcal/mol
4. FCC1(Cl)COC=CCO1; ΔE -26 kcal/mol
5. C#CCOC(Cl)CF.C=O; ΔE 21 kcal/mol  (loss of formaldehyde)
C#CC(N)=O.C=CC(=C)C
1. CC1=CCC(C(N)=O)=CC1; ΔE -65 kcal/mol  ([4+2] cycloaddition)
2. CC1=CCC=C(C(N)=O)C1; ΔE -65 kcal/mol  ([4+2] cycloaddition)
3. C=CC1(C)C=C=C(N)OC1; ΔE 8 kcal/mol  ([4+2] cycloaddition)
C[C@H](O)[C@]1(C)NCN1C
1. C/N=C(\C)C(C)O.C=N; ΔE 6 kcal/mol  (retro-[2+2] cycloaddition)
2. C=CC1(C)NCN1C.O; ΔE 17 kcal/mol  (loss of water)
3. C.CN1CNC1(C)C=O; ΔE 15 kcal/mol  (loss of methane)